Calculated relative energies of isomers, kJ/mol (gas phase, electronic energies; best shapes found; from a machine-learned potential)

isomer,energy
C=CN/C=N/O[SiH3],0
C=CN([SiH3])/C=N\O,36 ± 2
C=CNC1NO[SiH2]1,63 ± 2
C=CN/C([SiH3])=N/O,83 ± 2
C=CNC([SiH3])N=O,177 ± 2
C=C[N-]C([SiH3])[NH+]=O,287 ± 9

---

isomer,energy
CC(=N)C(C)C(C)=C=S,0
C=C(N)C(C)C(C)=C=S,10 ± 3
CC1=C([S-])CC(=[NH2+])C1C,31 ± 3

---

isomer,energy
C=[P+](N)[O-],0
NP1CO1,51 ± 1
NPC=O,74 ± 1
N=PCO,108 ± 1
[NH3+]P1[CH-]O1,322 ± 1

---

isomer,energy
CSCC(=O)NCS(C)(=O)=O,0
CSCC(=O)N(C)CS(=O)O,62 ± 3
CSCC(=O)NC=S(C)(=O)O,186 ± 3
C=S(=O)(O)CNC(=O)CSC,189 ± 3